Isomers, calculated energies in kcal/mol (electronic energies, gas phase; best shapes found; ±0.7 kcal/mol)

isomer,energy
C=C(O)/N=C(/CC)CN=O,0.0
C=C=NC(O)(CC)CN=O,7.1
C=C=NC(C)(CC)ON=O,11.5
C=C=NC1(CC)CN(O)O1,33.8